Calculated relative energies of isomers, kcal/mol (gas phase, electronic energies; best shapes found)

CC(C)=C(C=O)CC=O  0
CC(C)/C(C=O)=C/C=O  5 ± 1
CC(C)=C(C=O)/C=C/O  8 ± 1
C=C(C)/C(C=O)=C\CO  13 ± 1

---

CC(C)(C=O)CN  0
C=CC(C)(C)ON  47 ± 1
CC1(C)CC1ON  54 ± 1

---

C[C@@H](Cl)[C@@]1(C)C[C@H](S)C[C@@H]1C  0
CC[C@]1([C@@H](C)Cl)CC[C@H](S)C1  2 ± 1
CC[C@](C)(CC(C)=S)[C@@H](C)Cl  15 ± 1
CC[C@]1(C)C[C@](C)(S)[C@]1(C)Cl  17 ± 1
C=C(S)C[C@@](C)(CC)[C@@H](C)Cl  17 ± 1

---

C[Si](C)(O)NC(=S)CO  0
CO[SiH](C)NC(=S)CO  28 ± 1
C[Si](C)([O-])/[NH+]=C(\S)CO  41 ± 1
C[SiH](C)ONC(=S)CO  79 ± 1
C[SiH](C)O/N=C(/S)CO  81 ± 1
C[SiH](C)ON/C(S)=C\O  89 ± 1
C[SiH](C)ONC1(S)CO1  105 ± 1

---

CN[C@@H]1COC[C@H](C)C1  0
CNC(C=O)CC(C)C  3 ± 1
C=C(C)CC(CO)NC  11 ± 1

---

[O-]/C=C\Cl  0
O/C=[C-]\Cl  29 ± 1
O/[C-]=C\Cl  35 ± 1

---

C=C[O-]  0
C[C-]=O  26 ± 1
[CH-]=CO  39 ± 1
C=[C-]O  41 ± 1
[CH-]1CO1  66 ± 1

---

CN/C=C1/CNCPC1=S  0
C/N=C/C1=C(S)PCNC1  6 ± 1
C=NCC(/C=N/C)C(=P)S  28 ± 1
C/N=C/C1=C(S)[P-]C[NH2+]C1  29 ± 1

---

OC(C(=S)Cl)=C1OCO1  0
O=C(C(=S)Cl)C1OCO1  6 ± 1
O/C(=C(/[S-])Cl)C1OC=[O+]1  48 ± 2

---

CC/C(=C/N=N)C(=O)F  0
CCC1(C(=O)F)C=NN1  6 ± 1
CCC1(C(=O)F)C=[NH+][N-]1  32 ± 1
CC[C@@]12N=N[C@@H]1[C@@]2(O)F  49 ± 1
C#[N+]N/C(CC)=C(\[O-])F  55 ± 2